Calculated reactions, lowest barriers found (gas phase, electronic energies; products apart; closed-shell steps only)

Start: CO[C@H]1C[C@](O)(CO)N=N1

| product | reaction energy (kcal/mol) | barrier (kcal/mol) | kind |
|---|---|---|---|
| C=O.COC1CC(O)=NN1 | +13.3 ± 0.7 | 44.9 ± 0.7 | loss of formaldehyde |
| C=O.OCC1(O)CC=NN1 | +6.8 ± 0.7 | 54.9 ± 0.7 | loss of formaldehyde |
| C=COC.[N-]=[N+]=C(O)CO | +49.4 ± 0.7 | 58.3 ± 0.7 | retro-[3+2] cycloaddition |
| COC1C=C(CO)N=N1.O | +19.2 ± 0.7 | 73.8 ± 0.7 | loss of water |
| CO[C@@H](C[C@]1(O)CO1)N=N | +27.1 ± 0.7 | 75.7 ± 0.7 |  |
| C=O.CO[C@H]1C[C@@H](O)N=N1 | +24.4 ± 0.7 | 104.2 ± 0.7 | loss of formaldehyde |

* * *

Start: CC(O)(F)N1CSCC1=O

| product | reaction energy (kcal/mol) | barrier (kcal/mol) | kind |
|---|---|---|---|
| CC(=O)F.OC1=NCSC1 | +15.6 ± 0.7 | 19.2 ± 0.7 |  |
| CC(=O)N1CSCC1=O.F | +3.6 ± 0.7 | 43.0 ± 0.7 | loss of hydrogen fluoride |
| C=C(O)F.OC1=NCSC1 | +40.6 ± 0.7 | 62.1 ± 0.7 |  |

* * *

Start: C/C=C(\O)C(O)C=O

| product | reaction energy (kcal/mol) | barrier (kcal/mol) | kind |
|---|---|---|---|
| CC[C@]1(O)O[C@H]1C=O | +9.0 ± 0.3 | 57.1 ± 0.3 |  |
| C/C=C1\O[C@H](O)[C@H]1O | +15.1 ± 0.3 | 59.9 ± 0.3 |  |
| C/C=C(\O)C=O.[C-]#[O+].[H][H] | +21.7 ± 0.3 | 64.5 ± 0.5 |  |
| C/C=C(O)/C(O)=C\O | +7.7 ± 0.3 | 75.9 ± 0.3 | [1,3] hydrogen shift |
| CC=C=O.O=CCO | +22.4 ± 0.3 | 100.4 ± 0.3 |  |